Computed activation energies (electronic energies, gas phase; relative to separate molecules; closed-shell steps only)

COCCO[S:1](=O)(=O)OC.C[S+](C)[CH2-:2] → COCCO[S:1](=O)([O-])(OC)[CH2:2][S+](C)C (addition): formed S1–C2; barrier 19.7 ± 1.0 kcal/mol

COC[CH2:1]OS(=O)(=O)[O:2][CH3:3].C[S+](C)[CH2-:4] → COC[CH:1](OS(=O)([O-])=[O:2])[CH2:4][S+](C)C.[CH4:3] (exchange): broken C1–H5, O2–C3; formed C1–C4, C3–H5; barrier 70.9 ± 1.0 kcal/mol

CC(O)[C:1](S)=[NH:2].COCN[OH:3] → COCN[O:3][C@@:1](S)([C@H](C)O)[NH2:2] (addition): broken O3–H4; formed C1–O3, N2–H4; barrier 37.6 ± 0.8 kcal/mol

CC(O)[C:1](S)=[NH:2].COC[NH:3]O → COC[N:3](O)[C@@:1](S)([C@H](C)O)[NH2:2] (addition): broken N3–H4; formed C1–N3, N2–H4; barrier 41.0 ± 0.8 kcal/mol

CO[CH2:1][C@@:2]1(C)C[C@@H](N)[P:3]1C → CO/[CH:1]=[C:2](/C)CC(N)[PH:3]C (rearrangement): broken C1–H4, C2–P3; formed P3–H4; barrier 57.0 ± 2.1 kcal/mol

COC[C@@:1]1(C)C[C@@H](N)[P:2]1[CH3:3] → COC[C@@H:1](C)C[C@@H](N)[P:2]=[CH2:3] (rearrangement): broken C1–P2, C3–H4; formed C1–H4; barrier 84.5 ± 0.7 kcal/mol

COC[C@]1(C)P(C)[C@H:2]([NH2:3])[CH2:1]1 → COCC(C)(P(C)[CH:2]=[NH:3])[CH3:1] (rearrangement): broken C1–C2, N3–H4; formed C1–H4; barrier 92.6 ± 0.7 kcal/mol